Calculated start, saddle point and product (gas phase, no zero-point energy; machine-learned potential, ±0.7 kcal/mol)

O=C(NC1CC1)N[N+](=O)[O-] → N=[N+]([O-])O.O=C=NC1CC1

Start (Å)
N -0.876 -0.216 -2.278
C -0.435 0.567 -1.170
O -0.724 1.743 -1.201
N 0.291 -0.044 -0.226
N -1.003 -1.583 -2.359
O -1.746 -1.982 -3.234
O -0.354 -2.277 -1.591
C 0.812 0.732 0.858
C 1.339 -0.004 2.046
C 0.060 0.786 2.155
H -1.548 0.243 -2.873
H 0.495 -1.024 -0.328
H 1.322 1.630 0.544
H 1.257 -1.081 2.044
H 2.228 0.384 2.515
H -0.858 0.222 2.204
H 0.068 1.716 2.701

Saddle point (Å), 33.2 kcal/mol above the start
N -0.976 -0.185 -2.376
C -0.205 1.060 -1.135
O -0.236 2.110 -1.659
N 0.070 0.275 -0.182
N -1.130 -1.450 -2.226
O -1.613 -2.214 -3.028
O -0.706 -1.939 -1.067
C 0.688 0.845 0.991
C 1.494 -0.079 1.849
C 0.156 0.424 2.326
H -1.327 0.090 -3.288
H -0.328 -1.079 -0.548
H 1.028 1.864 0.878
H 1.550 -1.109 1.529
H 2.387 0.312 2.310
H -0.667 -0.275 2.319
H 0.132 1.160 3.115

Product (Å), 21.2 kcal/mol from the start
N -1.169 -0.476 -2.663
C 0.007 1.747 -0.967
O -0.204 2.516 -1.812
N 0.196 0.875 -0.138
N -1.160 -1.646 -2.181
O -1.548 -2.699 -2.646
O -0.619 -1.730 -0.923
C 0.798 1.023 1.161
C 1.441 -0.188 1.759
C 0.138 0.328 2.311
H -1.592 -0.575 -3.584
H -0.362 -0.802 -0.712
H 1.255 1.983 1.340
H 1.407 -1.096 1.178
H 2.342 -0.040 2.334
H -0.751 -0.242 2.087
H 0.140 0.830 3.265

Changing bonds at start, saddle and product (Å; atoms numbered as listed): N1–C2 1.43, 1.92, 3.03; N4–H12 1.01, 1.46, 1.86; O7–H12 1.97, 1.07, 0.98


C[C@@]1(F)C[C@](C)(N)C(=S)C1=S → CC(=N)CC(C)(F)C1=C(S)S1

Start (Å)
C -2.089 -0.852 -0.819
C -1.020 0.101 -0.320
N -1.363 1.454 -0.758
C 0.381 -0.261 -0.830
C 1.355 0.184 0.247
C 2.747 -0.369 0.158
F 1.447 1.592 0.184
C 0.584 -0.095 1.536
S 1.222 -0.510 2.958
C -0.864 0.034 1.209
S -2.062 0.160 2.288
H -1.895 -1.869 -0.480
H -2.106 -0.832 -1.907
H -3.066 -0.549 -0.445
H -2.239 1.730 -0.329
H -0.655 2.112 -0.454
H 0.597 0.211 -1.787
H 0.464 -1.344 -0.940
H 3.188 -0.078 -0.794
H 3.356 0.018 0.972
H 2.727 -1.455 0.224

Saddle point (Å), 51.0 kcal/mol above the start
C -1.927 -1.109 -0.827
C -1.043 0.085 -0.852
N -1.507 1.218 -0.458
C 0.414 -0.097 -1.166
C 1.237 0.319 0.068
C 2.634 -0.248 0.056
F 1.359 1.734 -0.030
C 0.505 0.002 1.314
S 0.816 -0.543 3.036
C -0.564 0.196 2.036
S -2.136 0.762 2.255
H -1.498 -1.851 -0.152
H -1.965 -1.552 -1.823
H -2.930 -0.853 -0.500
H -2.135 1.141 0.620
H -0.816 1.965 -0.433
H 0.729 0.514 -2.013
H 0.612 -1.142 -1.398
H 3.137 0.014 -0.873
H 3.190 0.159 0.897
H 2.594 -1.331 0.159

Product (Å), 42.1 kcal/mol from the start
C -1.985 -0.994 -0.986
C -1.048 0.173 -0.967
N -1.511 1.347 -0.786
C 0.428 -0.144 -1.107
C 1.252 0.313 0.097
C 2.657 -0.239 0.081
F 1.359 1.717 0.013
C 0.551 -0.004 1.364
S 0.913 -0.589 3.083
C -0.492 0.077 2.119
S -2.099 0.512 2.474
H -1.740 -1.680 -0.173
H -1.881 -1.547 -1.920
H -3.012 -0.654 -0.880
H -2.333 1.047 1.257
H -0.760 2.036 -0.778
H 0.840 0.346 -1.992
H 0.567 -1.218 -1.225
H 3.141 0.021 -0.859
H 3.222 0.185 0.907
H 2.636 -1.322 0.193

Changing bonds at start, saddle and product (Å; atoms numbered as listed): C2–C10 1.54, 2.93, 3.14; N3–H15 1.01, 1.25, 2.22; S9–C10 2.78, 1.86, 1.83; S11–H15 3.06, 1.68, 1.35